Calculated reaction energies (electronic energies, gas phase; reactants and products apart; ±0.7 kcal/mol)

Start: C=C(O)BCC.C=C=NOP
  C=C(O)B(CC)C/C=N\OP   ΔE -48.2 kcal/mol

---

Start: C/N=C(/N)OCBr
  CNC(=N)OCBr   ΔE -3.9 kcal/mol

---

Start: CN(C)/C=C/C(O)S(C)=O
  CN(C)/C=C/C=O.C[SH]=O   ΔE 18.1 kcal/mol
  CN(C)/C=C/[C]O.CSO   ΔE 51.1 kcal/mol
  C=CN(C)C.CS(=O)C=O   ΔE 25.2 kcal/mol
  [CH2-][S+]1OC(N(C)C)CC1O   ΔE 20.3 kcal/mol
  CN(C)C1CC1(O)S(C)=O   ΔE 11.9 kcal/mol
  CN(C)C=C=CS(C)=O.O   ΔE 32.0 kcal/mol